CC#CCF with 16 partners: lowest computed barriers found (gas phase, no zero-point energy; reactants and products apart; closed-shell steps only; ±2 kJ/mol)

| partner | products | barrier (kJ/mol) | reaction energy (kJ/mol) |
|---|---|---|---|
| ethanol | CCO/C(C)=C/CF | 187 | -144 |
| dimethylborane | CBC(CF)=C(C)C | 81 | -160 |
| N,N-dimethylvinylamine | C=C=C(CF)C(C)N(C)C | 143 | -84 |
| phosphine | C/C(P)=C\CF | 204 | -151 |
| dimethylamine | C=C=C(C)N(C)C.F | 82 | -50 |
| methylborane | CB/C(=C/C)CF | -20 | -208 |
| hydrogen cyanide | C=C=C(C=N)CF | 137 | -50 |
| hydrazine | C=C=C(C)NN.F | 97 | -55 |
| boron trifluoride | C/C(F)=C(\CF)B(F)F | 119 | 9 |
| hydroxyborane | C/C=C(/BO)CF | 63 | -207 |
| 1,3-butadiene | C=CC(C)C(C)=C=CF | 148 | -87 |
| vinyl alcohol | CC(=C=CF)CCO | 146 | -84 |
| diazomethane | CC1=C(CF)CN=N1 | 61 | -231 |
| methanol | CO/C(C)=C/CF | 179 | -144 |
| hydroxylamine | C/C=C(\CF)ON | 218 | -121 |
| methanethiol | CS/C(C)=C/CF | 175 | -145 |